Calculated reactions, lowest barriers found (gas phase, electronic energies; products apart, ions in contact; closed-shell steps only)

**CSNC(C)CNO**

| product | barrier (kJ/mol) | reaction energy (kJ/mol) | kind |
|---|---|---|---|
| C=S.CC(N)CNO | 231 ± 2 | +72 ± 2 |  |
| CSNC(C)C=N.O | 261 ± 2 | -100 ± 2 | loss of water |
| CSNC(C)NCO | 362 ± 9 | -131 ± 2 |  |

**CCC1=C(C)C(=C=O)C1**

| product | barrier (kJ/mol) | reaction energy (kJ/mol) | kind |
|---|---|---|---|
| C=C(CC)C(C)=C=C=O | 162 ± 2 | +6 ± 2 | ring opening |
| CCC1=C(C)C(C=O)=C1 | 297 ± 2 | +110 ± 2 | [1,3] hydrogen shift |
| C/C=C1\CC(C=O)=C1C | 305 ± 2 | -28 ± 2 | [1,5] hydrogen shift |

**C=C(Cl)N(CC)/C(C)=C/P**

| product | barrier (kJ/mol) | reaction energy (kJ/mol) | kind |
|---|---|---|---|
| C#CN(CC)/C(C)=C/P.Cl | 171 ± 3 | +133 ± 3 | loss of hydrogen chloride |
| CC/N=C(\Cl)C/C(C)=C/P | 239 ± 3 | -53 ± 3 | [1,3] shift of a group |
| CC#CP.CC/N=C(/C)Cl | 251 ± 3 | +72 ± 3 |  |
| C=C(Cl)N(CC)C(C)C=P | 261 ± 3 | +21 ± 3 | [1,3] hydrogen shift |

**CC[C@@H]([SiH3])[C@@H](O)[C@@H](O)F**

| product | barrier (kJ/mol) | reaction energy (kJ/mol) | kind |
|---|---|---|---|
| CC/C=C\C(O)F.O[SiH3] | 168 ± 3 | -26 ± 3 |  |
| CC[C@@H]([SiH3])[C@@H](O)C=O.F | 193 ± 3 | +43 ± 3 | loss of hydrogen fluoride |
| CC[C@H]1[SiH2]O[C@@H](F)[C@@H]1O.[H][H] | 199 ± 3 | -35 ± 3 | loss of hydrogen |
| CCC([SiH3])/C(O)=C\O.F | 259 ± 3 | +82 ± 3 | loss of hydrogen fluoride |
| CC/C([SiH3])=C/C(O)F.O | 305 ± 3 | +56 ± 3 | loss of water |
| CCC([SiH3])/C=C(\O)F.O | 333 ± 3 | +66 ± 3 | loss of water |
| CCC([SiH3])/C(O)=C/F.O | 358 ± 3 | +76 ± 3 | loss of water |

**CN1CCC=C(OF)N1O**

| product | barrier (kJ/mol) | reaction energy (kJ/mol) | kind |
|---|---|---|---|
| C[N+]1=NC(=O)C=CC1.O.[F-] | 149 ± 3 | -158 ± 9 |  |
| CNCC/C=C(\N=O)OF | 237 ± 3 | +42 ± 3 |  |

**CC1CCC1=O**

| product | barrier (kJ/mol) | reaction energy (kJ/mol) | kind |
|---|---|---|---|
| C=C.CC=C=O | 215 ± 1 | +122 ± 1 | retro-[2+2] cycloaddition |
| C=C=O.C=CC | 218 ± 1 | +106 ± 1 | retro-[2+2] cycloaddition |
| CC1(C=O)CC1 | 311 ± 1 | +20 ± 1 |  |
| CC1=C(O)CC1 | 331 ± 1 | +55 ± 1 |  |
| CCCC=C=O | 334 ± 1 | +14 ± 1 |  |
| CC1CC=C1O | 337 ± 1 | +62 ± 1 |  |